[1,2] shift of a group: 6 computed examples (gas phase, electronic energies; closed-shell steps only; ±0.03 eV)

barrier in eV
O=C=C(Br)NCCCO → [O-]C(Br)=C=[NH+]CCCO: 0.65
CC(=O)c1c[n+](C)[c-]n1C → CC(=O)c1cnc(C)n1C: 2.66
C=C(CC)P(C)CN → C=C(CC)P(=C)(C)N: 3.45
COC#CS → CC([O-])=C=[SH+]: 2.62
O=C=C(O)NO → [O-]C(O)=C=[NH+]O: 1.49
O=C1C=CC([O-])(O)C=C1Oc1ccccc1 → O=C1C=CC([O-])=C(Oc2ccccc2)C1O: 0.56